Loss of hydrogen cyanide, calculated (electronic energies, gas phase; products apart, ions in contact; closed-shell steps only; from a machine-learned potential)

(barrier, reaction energy; kcal/mol)
- CC1=C(OC#N)OC1 → C#N.C=C1COC1=O: 57.8 ± 0.7, -25.0 ± 0.6
- N=COC(=O)N=O → C#N.O=NC(=O)O: 23.6 ± 2.1, 2.9 ± 2.1
- CCSC(Cl)OC=N → C#N.CCSC(O)Cl: 61.9 ± 0.6, 7.9 ± 0.6
- N#CC/C([S-])=N\CF → C#N.C=C([S-])/N=C/F: 68.0 ± 2.1, 13.6 ± 0.6
- N#CN1NSC(=O)C1=C=O → C#N.O=C=C1N=NSC1=O: 75.8 ± 2.1, -10.2 ± 0.7
- C=NC1(O)C=CCCO1 → C#N.OC1=CCCCO1: 46.4 ± 0.6, 3.1 ± 0.6